[1,3] hydrogen shift: 6 computed examples (gas phase, electronic energies; closed-shell steps only)

(reaction energy, barrier; eV)
- [BH3-]C(C)C=[OH+] → BC(C)CO: -0.58 ± 0.02, 0.11 ± 0.02
- C[SiH2]CC(S)N=O → C[SiH2]CC([S-])[NH+]=O: +0.61 ± 0.02, 1.08 ± 0.02
- C[C@]1(C=S)NN[C@H]1CN → C[C@]1([C-]=S)[NH2+]N[C@H]1CN: +2.26 ± 0.03, 2.48 ± 0.03
- CO[C@H]1CC[C@](C)(N)CC1=S → CO[C@H]1CC[C@](C)(N)C=C1S: +0.18 ± 0.03, 2.76 ± 0.03
- CCC1(CO)CC(P)=CCO1 → CCC1(CO)CC(=P)CCO1: +0.11 ± 0.03, 3.01 ± 0.03
- C=C1CC(Br)=C(C)/C1=N/OC → CO/N=C1\C(C)=CC(Br)=C1C: +0.03 ± 0.03, 4.50 ± 0.13